Lowest calculated barriers found (gas phase, electronic energies; products apart; from a machine-learned potential, ±3 kJ/mol)

N=C(Br)COC(=C=O)C#CO
  C=C(Br)NC(=O)C(=O)C#CO   Ea = 124 kJ/mol   reaction energy -155 kJ/mol  ([3,3] sigmatropic shift)
  Br.N#CCOC(=C=O)C#CO   Ea = 186 kJ/mol   reaction energy 54 kJ/mol  (loss of hydrogen bromide)


C#C[C@H](C)[C@@H](Cl)C(N)=O
  C#C[C@H](C)[C@@H](Cl)C(=N)O   Ea = 203 kJ/mol   reaction energy 53 kJ/mol  ([1,3] hydrogen shift)
  C#C/C(C)=C\C(N)=O.Cl   Ea = 236 kJ/mol   reaction energy 67 kJ/mol  (loss of hydrogen chloride)
  C#CC(C)/C(Cl)=C(/N)O   Ea = 273 kJ/mol   reaction energy 91 kJ/mol  ([1,3] hydrogen shift)
  C=C1NC(=O)[C@H](Cl)[C@H]1C   Ea = 302 kJ/mol   reaction energy -120 kJ/mol
  CC1=C=C[C@](N)(O)[C@@H]1Cl   Ea = 334 kJ/mol   reaction energy 217 kJ/mol
  CC1=C=CO[C@@H](N)[C@@H]1Cl   Ea = 355 kJ/mol   reaction energy 172 kJ/mol